Lowest calculated barriers found (gas phase, no zero-point energy; reactants and products apart; machine-learned potential, ±0.8 kcal/mol)

Start: C=C[C@@H]1NS[C@@]2(C=N2)C(=S)O1
* O=C1SC/C=C/NSC12C=N2, barrier 28.7 kcal/mol   ΔE 3.4 kcal/mol
* C=C/C=N/SC1(C(O)=S)C=N1, barrier 29.8 kcal/mol   ΔE -1.5 kcal/mol
* C=C=CNSC1(C(=O)S)C=N1, barrier 42.0 kcal/mol   ΔE 17.3 kcal/mol
* C=C=CNSC1(C(O)=S)C=N1, barrier 52.8 kcal/mol   ΔE 20.1 kcal/mol

Start: CCCC(C)(F)C(=C=N)OC
* CCC/C(C)=C(\C#N)OC.F, barrier 44.3 kcal/mol   ΔE -17.7 kcal/mol
* CC/C=C(\C)C(=C=N)OC.F, barrier 52.6 kcal/mol   ΔE 11.9 kcal/mol
* CCC[C@@](C)(F)[C@]1(OC)C=N1, barrier 63.0 kcal/mol   ΔE 8.2 kcal/mol
* C.CCC/C(F)=C(\C#N)OC, barrier 80.8 kcal/mol   ΔE -6.0 kcal/mol
* C.CCC/C(F)=C(/C#N)OC, barrier 86.9 kcal/mol   ΔE -4.9 kcal/mol

Start: C/C=C(/O)S.CC1OC=CO1
* C/C=C(/O)S[C@@H]1CO[C@H](C)O1, barrier 34.5 kcal/mol   ΔE -22.9 kcal/mol